Calculated barriers for different R in [R]C(C=C)NC=CC(F)F ([3,3] sigmatropic shift) (gas phase, electronic energies; lowest routes found; from a machine-learned potential, ±0.8 kcal/mol)

R = methoxycarbonyl: C=CC(N/C=C/C(F)F)C(=O)OC → COC(=O)/C=C/CC(C=N)C(F)F

| R | barrier (kcal/mol) | reaction energy (kcal/mol) |
|---|---|---|
| mercapto | 35.2 | -6.4 |
| cyano | 36.3 | -8.8 |
| methoxycarbonyl | 41.8 | -7.2 |
| carboxy | 35.4 | -6.8 |
| H | 38.4 | -5.0 |